Substituent effects on [R]C=CC=C with hydrogen bromide (addition), computed (gas phase, no zero-point energy; relative to separate molecules; lowest routes found; machine-learned potential)

R = 4-aminophenyl: Br.C=C/C=C/c1ccc(N)cc1 → Nc1ccc(C/C=C\CBr)cc1

barrier, kcal/mol
Br.C=CC=C → C/C=C\CBr: 22.2 ± 0.3
Br.C=C/C=C/CC → CCC/C=C\CBr: 23.1 ± 0.5
Br.C=C/C=C/c1ccc(N)cc1 → Nc1ccc(C/C=C\CBr)cc1: 25.3 ± 0.8
Br.C=C/C=C/S(C)=O → CS(=O)C/C=C\CBr: 25.3 ± 0.6
Br.C=C/C=C/c1ccc(C(F)(F)F)cc1 → FC(F)(F)c1ccc(C/C=C\CBr)cc1: 26.4 ± 1.1
Br.C=C/C=C/C=C → C=CC/C=C\CBr: 28.1 ± 0.5
Br.C=C/C=C/Oc1ccccc1 → BrC/C=C\COc1ccccc1: 28.3 ± 0.8